Calculated relative energies of isomers, kcal/mol (gas phase, electronic energies; best shapes found; ±0.6 kcal/mol)

CC(C)=C(C)P(N)O < C/C(C(C)C)=[P+](\N)[O-] < CC(C(C)C)=P(=N)O
0, 6, 28

---

CS(=O)(=O)O[C@H]1CCC[C@H]1C#N < CS(=O)(=O)O/C=C/CCC=C=N ≈ CS1(=O)(O)OC2CC1CC2C#N < C=S(=O)(O)OC1CCCC1C#N
0, 46, 46, 49

---

C=C1C=[O+]C(C)S1 < CC=C=[S+]C(C)=O < C/C(O)=[S+]\C1=CC1 < CC(=O)[SH+]C1=CC1
0, 12, 36, 50

---

CC1=NCC12OCO2 < C=C1NCC12OCO2 < C/N=C(/C)[C@@]12O[C@H]1O2
0, 6, 37

---

CC(C)(O)SC#CS < CC(C)(O)SC1=CS1 < CC(C)(O)[S+]=C=C[S-]
0, 15, 16

---

CCCN(C=O)C(C)OC < COC(C)N1CCCOC1 < COCCC/N=C(/C)OC < C=CCN(CO)C(C)OC
0, 21, 27, 32